Calculated start, saddle point and product (gas phase, no zero-point energy; machine-learned potential, ±3 kJ/mol)

OCN(O)[C@@H](Cl)[C@@H]1CCS1 → OCN(O)/C(Cl)=C/CCS

Start (Å)
O -1.490 -2.091 0.260
C -0.172 -2.337 0.651
N 0.422 -1.148 1.265
O 1.505 -1.541 2.081
C 0.838 -0.097 0.416
Cl 2.193 -0.652 -0.745
C -0.249 0.496 -0.434
C 0.112 1.788 -1.183
C -1.186 2.534 -0.845
S -1.537 1.374 0.535
H -1.977 -1.790 1.032
H 0.368 -2.641 -0.248
H -0.093 -3.112 1.411
H 2.227 -1.751 1.467
H 1.326 0.658 1.026
H -0.700 -0.260 -1.072
H 0.325 1.658 -2.241
H 0.967 2.268 -0.708
H -1.080 3.568 -0.534
H -1.945 2.452 -1.618

Saddle point (Å), 235 kJ/mol above the start
O -1.336 -2.471 -0.497
C -0.047 -2.509 0.051
N 0.148 -1.423 1.013
O 0.980 -1.835 2.069
C 0.575 -0.185 0.518
Cl 2.425 -0.364 -0.124
C -0.193 0.373 -0.583
C 0.035 1.761 -1.007
C -0.915 2.804 -0.292
S -0.402 3.045 1.391
H -1.961 -2.554 0.228
H 0.647 -2.429 -0.787
H 0.142 -3.424 0.607
H 1.884 -1.768 1.715
H 0.747 0.515 1.334
H -0.967 -0.227 -1.033
H -0.182 1.866 -2.070
H 1.068 2.063 -0.847
H -0.869 3.734 -0.854
H -1.928 2.407 -0.320

Product (Å), 27 kJ/mol from the start
O -0.517 -2.804 -1.335
C 0.299 -2.875 -0.208
N 0.060 -1.716 0.659
O 0.763 -1.929 1.876
C 0.426 -0.480 0.092
Cl 2.146 -0.259 -0.202
C -0.471 0.447 -0.231
C -0.216 1.764 -0.880
C -0.725 2.920 -0.021
S 0.192 3.139 1.528
H -1.430 -2.807 -1.034
H 1.330 -2.905 -0.569
H 0.099 -3.746 0.415
H 1.704 -1.826 1.661
H -0.029 1.909 2.010
H -1.494 0.195 0.022
H -0.748 1.789 -1.835
H 0.845 1.896 -1.084
H -0.599 3.861 -0.552
H -1.785 2.803 0.197

Bond lengths, start to saddle to product (Å; atoms in order): C5-H15 1.09, 1.09, 3.10; C7-S10 1.84, 3.33, 3.28; S10-H15 2.99, 2.78, 1.34


COC1C=C1B(O)O → C=O.OB(O)C1=CC1 (loss of formaldehyde)

Start (Å)
C -0.807 0.329 -1.121
C -0.576 0.904 0.035
C 0.515 0.061 -0.531
B -1.009 1.594 1.359
O -1.745 2.733 1.404
O -0.639 1.047 2.543
O 0.759 -1.161 0.119
C 1.353 -2.107 -0.747
H -1.526 0.087 -1.883
H 1.424 0.507 -0.929
H -1.960 3.066 0.534
H -0.126 0.247 2.423
H 0.688 -2.350 -1.579
H 1.546 -3.004 -0.167
H 2.299 -1.732 -1.151

Saddle point (Å), 193 kJ/mol above the start
C -0.205 0.144 -1.281
C -0.291 0.875 -0.085
C 0.958 0.658 -0.582
B -1.010 1.130 1.275
O -2.099 1.920 1.445
O -0.506 0.495 2.358
O 1.538 -0.910 0.239
C 0.955 -1.835 -0.458
H -0.659 0.232 -2.256
H 1.891 1.165 -0.733
H -2.389 2.334 0.634
H 0.255 -0.043 2.112
H -0.065 -1.165 -1.082
H 0.356 -2.573 0.078
H 1.464 -2.205 -1.353

Product (Å), 33 kJ/mol from the start
C -0.779 0.812 -2.013
C -0.492 0.633 -0.523
C 0.533 0.622 -1.326
B -1.113 0.589 0.903
O -2.448 0.792 1.081
O -0.373 0.342 2.006
O 2.218 -0.644 1.432
C 1.959 -1.786 1.128
H -1.043 1.796 -2.385
H 1.599 0.567 -1.450
H -2.894 0.950 0.248
H 0.564 0.207 1.810
H -1.213 -0.011 -2.572
H 0.922 -2.122 0.994
H 2.756 -2.525 0.976

Bond lengths, start to saddle to product (Å; atoms in order): C3-O7 1.41, 1.86, 3.47; C8-H13 1.09, 1.37, 5.19; C1-H13 3.10, 1.33, 1.08